Loss of ammonia: 6 computed examples (gas phase, no zero-point energy; products apart; closed-shell steps only; ±0.7 kcal/mol)

(barrier, reaction energy; kcal/mol)
- CCC1CCC=C1C(N)=O → CCC1CC=CC1=C=O.N: 97, 38
- CC[C@](N)(C(=N)N)[C@@H](Br)CN → CC[C@](N)(C#N)[C@@H](Br)CN.N: 67, 10
- C=C/C=C(\CN)NC → C=C=CC(=C)NC.N: 79, 27
- CCC(C)(N)C(=N)CO → C=C(CC)C(=N)CO.N: 70, 16
- COCCC(C)(N)S → C=C(S)CCOC.N: 78, 19
- NC(N)(P)C#CNCCO → N.N=C(P)C#CNCCO: 58, 7